Calculated start, saddle point and product (gas phase, electronic energies; ±2 kJ/mol)

CB1C(O)N1CO → C/[B-](C=[OH+])=N/CO (ring opening)

Start (Å)
C 0.998 1.572 -1.537
B 0.378 0.799 -0.343
C 0.313 0.314 1.140
O 1.095 -0.752 1.662
N -0.597 -0.052 0.066
C -1.646 -1.023 0.035
O -1.141 -2.325 0.196
H 0.425 1.448 -2.455
H 1.065 2.636 -1.309
H 2.016 1.229 -1.723
H -0.130 0.853 1.970
H 1.925 -0.789 1.186
H -2.359 -0.780 0.829
H -2.149 -0.991 -0.928
H -0.491 -2.290 0.905

Saddle point (Å), 109 kJ/mol above the start
C 0.895 1.874 -1.271
B 0.371 0.698 -0.376
C 0.768 0.347 1.080
O 1.095 -0.835 1.572
N -0.764 -0.043 -0.488
C -1.509 -1.193 -0.182
O -0.798 -2.306 0.391
H 0.271 2.019 -2.151
H 0.921 2.813 -0.712
H 1.919 1.689 -1.603
H 0.537 1.026 1.900
H 1.147 -1.474 0.843
H -2.351 -0.937 0.467
H -1.913 -1.577 -1.120
H -0.888 -2.251 1.344

Product (Å), +63 kJ/mol from the start
C 0.487 2.127 -0.886
B 0.197 0.677 -0.306
C 1.229 0.223 0.831
O 1.239 -0.864 1.473
N -0.795 -0.144 -0.747
C -1.277 -1.392 -0.491
O -0.735 -2.113 0.770
H -0.198 2.363 -1.699
H 0.377 2.904 -0.123
H 1.507 2.224 -1.271
H 2.074 0.862 1.109
H 0.386 -1.458 1.187
H -2.356 -1.398 -0.327
H -1.023 -2.101 -1.278
H -1.411 -2.058 1.451

Bond lengths, start to saddle to product (Å; atoms in order): C3–N5 1.45, 2.23, 2.59


CC1(C)NCOCCS1 → CC(C)=NCOCCS

Start (Å)
C 0.402 -0.982 -1.464
C -0.686 -0.509 -0.515
C -2.031 -1.101 -0.923
N -0.408 -0.916 0.850
C 0.933 -0.901 1.347
O 1.731 0.241 1.052
C 1.114 1.497 1.245
C 0.580 2.039 -0.070
S -0.971 1.316 -0.645
H 0.117 -0.745 -2.487
H 0.515 -2.064 -1.375
H 1.360 -0.514 -1.250
H -2.811 -0.804 -0.222
H -1.953 -2.187 -0.915
H -2.314 -0.768 -1.921
H -1.048 -0.454 1.480
H 1.506 -1.722 0.924
H 0.865 -1.038 2.429
H 1.893 2.168 1.612
H 0.324 1.448 2.000
H 1.355 1.934 -0.829
H 0.352 3.101 0.031

Saddle point (Å), 169 kJ/mol above the start
C 0.633 -1.569 -1.406
C -0.536 -1.183 -0.572
C -1.903 -1.316 -1.136
N -0.402 -0.890 0.685
C 0.892 -0.661 1.338
O 1.571 0.433 0.842
C 1.078 1.723 1.259
C 0.284 2.439 0.188
S -1.327 1.720 -0.238
H 0.409 -1.361 -2.450
H 0.806 -2.643 -1.310
H 1.527 -1.029 -1.113
H -2.647 -0.880 -0.478
H -2.106 -2.383 -1.272
H -1.951 -0.829 -2.105
H -1.173 -0.295 1.028
H 1.513 -1.537 1.171
H 0.674 -0.562 2.403
H 1.972 2.297 1.511
H 0.470 1.599 2.161
H 0.906 2.511 -0.707
H 0.137 3.459 0.553

Product (Å), +59 kJ/mol from the start
C 1.048 -1.812 -1.228
C -0.328 -1.328 -0.847
C -1.403 -1.545 -1.867
N -0.646 -0.778 0.260
C 0.414 -0.576 1.242
O 1.307 0.450 0.870
C 1.053 1.731 1.420
C -0.078 2.504 0.758
S -1.756 2.118 1.328
H 1.171 -1.781 -2.308
H 1.159 -2.855 -0.921
H 1.834 -1.225 -0.764
H -2.374 -1.284 -1.459
H -1.406 -2.586 -2.195
H -1.204 -0.935 -2.750
H -1.800 0.872 0.819
H 1.006 -1.487 1.361
H -0.058 -0.331 2.194
H 1.983 2.279 1.270
H 0.867 1.649 2.495
H -0.016 2.396 -0.324
H 0.052 3.561 0.994

Bond lengths, start to saddle to product (Å; atoms in order): C2–S9 1.85, 3.03, 4.32; N4–H16 1.01, 1.03, 2.09; S9–H16 2.77, 2.38, 1.35